Calculated relative energies of isomers, kcal/mol (gas phase, electronic energies; best shapes found; ±0.6 kcal/mol)

isomer,energy
C[C@@H](CO)S[C@@H]1CCCOC1,0.0
C[C@@H](CO)S[C@@H](C)CCC=O,0.5
CCC[C@H](C=O)S[C@@H](C)CO,1.8

isomer,energy
CC[C@@]([SiH3])(Br)[C@@H]1S[C@H]1C,0.0
CCC(=S)C([SiH3])(Br)CC,0.4
C=C[C@@H](S)[C@]([SiH3])(Br)CC,7.5

isomer,energy
C=C(S)CNC(=O)O,0.0
C=C(S)COC(N)=O,5.2
NC1(O)CC(=S)CO1,15.1
C=C1COC(N)(O)S1,18.9
C=C(S)COC(=N)O,25.1

isomer,energy
C=C1[C@@H](C)[C@H](OC)ON1C,0.0
C=CC(=C)N(C)OCOC,23.4
COCON(C)C1=CCC1,30.5